Computed reactions, easiest found (electronic energies, gas phase; products apart)

C[C@@]12CCC[C@@](Br)(C1)S2
* C=C1CCCC(S)(Br)C1, Ea = 44.9 ± 2.1 kcal/mol   ΔE = 1.1 ± 0.6 kcal/mol
* C=C(C)CCCC(=S)Br, Ea = 51.8 ± 2.1 kcal/mol   ΔE = 18.4 ± 0.6 kcal/mol
* C=C(Br)CCCC(C)=S, Ea = 55.1 ± 2.1 kcal/mol   ΔE = 18.5 ± 0.7 kcal/mol
* CC1(S)CCC=C(Br)C1, Ea = 56.1 ± 2.1 kcal/mol   ΔE = -1.2 ± 0.6 kcal/mol
* CC1=CCCC(S)(Br)C1, Ea = 56.6 ± 2.1 kcal/mol   ΔE = -1.1 ± 0.7 kcal/mol
* C[C@H]1C[C@]2(Br)CC[C@H]1S2, Ea = 67.7 ± 0.6 kcal/mol   ΔE = -9.2 ± 0.6 kcal/mol
C=C=C(N)N=N
* CC#CN.N#N, Ea = 14.5 ± 0.4 kcal/mol   ΔE = -48.9 ± 0.4 kcal/mol
* C=C=[C-][NH3+].N#N, Ea = 30.8 ± 0.5 kcal/mol   ΔE = 3.8 ± 0.4 kcal/mol
* C=C1NN=C1N, Ea = 34.6 ± 0.5 kcal/mol   ΔE = -11.2 ± 0.5 kcal/mol
* C=CC(=N)N=N, Ea = 58.6 ± 0.4 kcal/mol   ΔE = -15.5 ± 0.4 kcal/mol
CC1=C(OF)CC1C
* C[C@@H]1CC(=O)[C@]1(C)F, Ea = 7.2 ± 2.1 kcal/mol   ΔE = -89.6 ± 0.6 kcal/mol
* C=C1C(=O)CC1C.F, Ea = 10.6 ± 2.1 kcal/mol   ΔE = -75.9 ± 0.6 kcal/mol